Easiest reactions found, calculated (gas phase, no zero-point energy; relative to separate molecules; products apart, ions in contact; closed-shell steps only)

product, barrier, reaction energy (kcal/mol)

C/C(Cl)=C(/C)Br.CSC(=N)ON
C=C(Cl)[C@@](C)(Br)[C@@](N)(ON)SC	41.1 ± 0.9	-0.6 ± 0.9  (addition)
CSC(=N)[C@@](C)(Br)[C@](C)(Cl)ON	65.8 ± 0.9	-12.4 ± 0.8

---

COC(Br)SS.NNCOCS
CO[C]SS.[Br-].[NH3+]NCOCS	28.4 ± 1.0	16.8 ± 0.9  (loss of bromide)

---

COB(C)C(C)Br
COB(Br)C(C)C	45.1 ± 0.5	-19.2 ± 0.5
CC1[O+](C)[B-]1(C)Br	47.8 ± 0.5	23.1 ± 0.5
Br.C=CB(C)OC	48.0 ± 0.5	21.9 ± 0.5  (loss of hydrogen bromide)
C=BOC.CCBr	84.5 ± 0.5	55.1 ± 0.5

---

S=C1C=CC1
C=CC=C=S	29.5 ± 0.4	-3.7 ± 0.4  (ring opening)
C1[C@@H]2[C@@H]3S[C@@]123	65.5 ± 0.4	64.8 ± 0.3
SC12C=C1C2	81.3 ± 0.4	49.1 ± 0.4
SC1=CC=C1	81.9 ± 0.4	40.2 ± 0.3  ([1,5] hydrogen shift)
S=C1[C@H]2C[C@@H]12	83.4 ± 2.0	18.5 ± 0.4

---

C[C@@H]1N=N[C@@]12CCN2C
C/C=N\N=C1/CCN1C	31.4 ± 0.6	-20.2 ± 0.6  (ring opening)
C/C=C1\CCN1C.N#N	33.5 ± 2.1	-55.4 ± 0.6  (retro-[2+2] cycloaddition)
C=NCCC1=NNC1C	52.9 ± 0.7	-7.5 ± 0.6

---

C#CC(=C)Br.CC1N=C1C=O
C[C@@H]1N2CC(Br)=C=C[C@@]12C=O	15.8 ± 0.8	-32.0 ± 0.8  ([4+2] cycloaddition)
C[C@@H]1N2C=C=C(Br)C[C@@]12C=O	20.6 ± 0.8	-29.6 ± 0.8  ([4+2] cycloaddition)
C[C@@H]1N=C1[C@@H]1C=C=C(Br)CO1	26.7 ± 0.8	-3.4 ± 0.8  ([4+2] cycloaddition)
C[C@@H]1N=C1[C@H]1CC(Br)=C=CO1	28.6 ± 0.8	-7.4 ± 0.8  ([4+2] cycloaddition)
C[C@@H]1N=C1[C@@H]1CC(Br)=C=CO1	30.4 ± 0.8	-7.3 ± 0.8  ([4+2] cycloaddition)
C#C[C@@]1(Br)COC=C2[C@H](C)N21	34.9 ± 0.8	-13.4 ± 0.8  ([4+2] cycloaddition)
C#C[C@@](C)(Br)N1C(=C=O)[C@H]1C	38.0 ± 0.8	-15.3 ± 0.8  (addition)

---

CC1C/C(=C\O)C1(C)C
CC(C)C(C)(C)C=C=O	72.3 ± 0.4	-10.7 ± 0.4

---

C#CC1CC1=C.C1=CNOC1
C=C1C[C@@H]1C(=C)[C@H]1C=NOC1	27.1 ± 0.8	-54.9 ± 0.8  (addition)
C=C1C[C@@H]1/C=C/[C@H]1C=NOC1	28.9 ± 0.8	-53.3 ± 0.8  (addition)
C#CC1=C(CC2CCON2)C1	39.4 ± 0.8	-17.3 ± 0.8  (addition)

---

C=C[C@@H]1C[C@](C)(C=C)O1
C=CC(=C)C.C=CC=O	55.4 ± 2.1	3.5 ± 0.4  (retro-[2+2] cycloaddition)
C=CC(C)=O.C=CC=C	57.9 ± 0.4	0.8 ± 0.4  (retro-[2+2] cycloaddition)
C[C@@]12C[C@@H]1CCC=CO2	78.5 ± 2.0	-11.5 ± 0.4
C=C/C=C/C(C)(O)C=C	97.5 ± 0.4	-8.6 ± 0.4

---

COC1CC1=O.NC[C@@H]1O[C@H]1N
CO[C@@H]1C[C@@]1(O)[C@@]1(CN)O[C@H]1N	60.3 ± 0.8	-32.9 ± 0.8

---

CC1(C)CC(Cl)C(Cl)=C1P
CC1(C)CC=C(Cl)C1(P)Cl	44.6 ± 0.7	5.2 ± 0.7  ([1,3] shift of a group)
CC1(C)C=CC(Cl)=C1P.Cl	46.7 ± 0.8	16.1 ± 0.7  (loss of hydrogen chloride)
CC1(C)CC=C(Cl)C1=P.Cl	49.5 ± 0.7	13.8 ± 0.7  (loss of hydrogen chloride)
CC1=C(P)[C@@](C)(Cl)[C@@H](Cl)C1	78.8 ± 2.1	-3.1 ± 0.7  ([1,3] shift of a group)
CC(C)CC(Cl)C(Cl)=C=P	89.3 ± 0.7	29.6 ± 0.7

---

C=C([C@@H](F)[SiH3])[C@]1(C)CN1
C=[NH+][C-](C)C(=C)C(F)[SiH3]	48.9 ± 0.7	10.5 ± 0.6  (ring opening)
C/C(C=N)=C(/C)C(F)[SiH3]	61.1 ± 2.1	-19.2 ± 0.6
C=C(/C(C)=N/C)C(F)[SiH3]	68.0 ± 0.7	-16.6 ± 0.6